Calculated reactions (gas phase, electronic energies; reactants and products apart; from a machine-learned potential)

C=C=NC1=[CH:1][CH2:2]N=C1C → C=C=NC1=C(C)N=[CH:2][CH2:1]1 ([1,5] hydrogen shift): broken C2–H3; formed C1–H3; barrier 30.5 ± 0.6 kcal/mol; energy change 0.9 ± 0.6 kcal/mol

C=C=NC1=C[CH2:1][N:2]=C1C → C=C=Nc1c[cH:1][nH:2]c1C ([1,5] hydrogen shift): broken C1–H3; formed N2–H3; barrier 36.6 ± 0.6 kcal/mol; energy change -13.3 ± 0.6 kcal/mol

CC1=NC[CH:2]=C1N=C=[CH2:1] → CC1=NC[CH:2]2[C-]1[N+]#C[CH2:1]2 (ring closure (ring of 5)): formed C1–C2; barrier 56.1 ± 0.6 kcal/mol; energy change 44.6 ± 2.1 kcal/mol

CC1=N[CH2:4]C=[C:3]1N=[C:2]=[CH2:1] → CC1=N[CH:4]=C[C:3]12N=[C:2]2[CH3:1] (rearrangement): broken C4–H5; formed C1–H5, C2–C3; barrier 65.4 ± 0.7 kcal/mol; energy change 4.8 ± 0.6 kcal/mol

* * *

C=C(C(N)=O)[OH:1].CCS[C:3]#[C:2]C → C=C(C(N)=O)[O:1]/[C:2](C)=[CH:3]/SCC (addition): broken O1–H4; formed O1–C2, H4–C3; barrier 44.9 ± 0.8 kcal/mol; energy change -24.1 ± 0.8 kcal/mol

* * *

C=C=CC/C(=[CH:1]\N)[O:2][CH2:3][PH2:4] → C=C=CCC([CH2:1]N)=[O:2].[CH2:3]=[PH:4] (fragmentation): broken O2–C3, P4–H5; formed C1–H5; barrier 35.4 ± 0.7 kcal/mol; energy change 3.0 ± 0.7 kcal/mol

N/[CH:4]=[C:3](\C[CH:2]=C=[CH2:1])OCP → N[CH2:4][C@:3]1(OCP)C[C@@H:2]1C#[CH:1] (rearrangement): broken C1–H5; formed C2–C3, C4–H5; barrier 53.7 ± 0.7 kcal/mol; energy change 9.5 ± 0.7 kcal/mol

C=C=CC/C(=C\N)[O:1][CH2:2][PH2:3] → C=C=CC/C(=C\N)[OH:1].[CH2:2]=[PH:3] (fragmentation): broken O1–C2, P3–H4; formed O1–H4; barrier 54.3 ± 0.7 kcal/mol; energy change 13.2 ± 0.7 kcal/mol

C=[C:1]=[CH:2]C/[C:3](=C\[NH2:4])OCP → C=[CH:1][C@H:2]1C[C@:3]1(C=[NH:4])OCP (rearrangement): broken N4–H5; formed C1–H5, C2–C3; barrier 62.3 ± 2.1 kcal/mol; energy change -8.6 ± 0.7 kcal/mol

PCO/[C:3](=C/[NH2:4])C[CH:2]=C=[CH2:1] → PCO[CH:3](C=[NH:4])C[CH2:2]C#[CH:1] (rearrangement): broken C1–H5, N4–H6; formed C2–H6, C3–H5; barrier 68.8 ± 0.7 kcal/mol; energy change -0.7 ± 0.7 kcal/mol

* * *

CN(N)C(O)[NH2:3].C[C:1](C1OO1)=[O:2] → CN(N)[C@H](O)[NH:3][C@@:1](C)(C1OO1)[OH:2] (addition): broken N3–H4; formed C1–N3, O2–H4; barrier 31.9 ± 0.8 kcal/mol; energy change -11.0 ± 0.8 kcal/mol

* * *

C=C1C[CH:1]([C:2](C)(C)N=[O:3])[NH:4]1 → C=C1C[CH:1]=[N:4]1.C[C:2](C)=N[OH:3] (fragmentation): broken C1–C2, N4–H5; formed O3–H5; barrier 35.7 ± 0.7 kcal/mol; energy change 8.3 ± 0.7 kcal/mol

CC(C)(N=O)C1C[C:2](=[CH2:1])[NH:3]1 → CC(C)(N=O)C(C[C:2]#[CH:1])[NH2:3] (rearrangement): broken C1–H4, C2–N3; formed N3–H4; barrier 86.0 ± 0.7 kcal/mol; energy change 10.7 ± 0.7 kcal/mol

* * *

N#C[N:1]1CN([OH:3])[CH2:2]1 → N#C[NH:1]C[N+](=[CH2:2])[O-:3] (rearrangement): broken N1–C2, O3–H4; formed N1–H4; barrier 38.5 ± 0.5 kcal/mol; energy change -10.5 ± 0.5 kcal/mol

N#C[N:1]1[CH2:2][N:3](O)[CH2:4]1 → N#C[N:1]=[CH2:4].O[N:3]=[CH2:2] (retro-[2+2] cycloaddition): broken N1–C2, N3–C4; barrier 41.1 ± 0.5 kcal/mol; energy change 1.8 ± 0.5 kcal/mol

N#CN1C[N:1]([OH:2])[CH2:3]1 → N#CN1C[N:1]=[CH:3]1.[OH2:2] (loss of water): broken N1–O2, C3–H4; formed O2–H4; barrier 65.8 ± 0.5 kcal/mol; energy change -24.4 ± 0.5 kcal/mol

C1N([C:2]#[N:1])CN1[OH:3] → C1N2CN1[O:3][C:2]2=[NH:1] (rearrangement): broken O3–H4; formed N1–H4, C2–O3; barrier 71.3 ± 0.5 kcal/mol; energy change 7.8 ± 0.5 kcal/mol

* * *

CO[CH:1](C=[C:3]=CO)[Cl:2] → CO/[CH:1]=C/[C:3](=C/O)[Cl:2] ([1,3] shift of a group): broken C1–Cl2; formed Cl2–C3; barrier 24.9 ± 0.6 kcal/mol; energy change -18.6 ± 0.6 kcal/mol

CO[CH:1](C=C=[CH:3]O)[Cl:2] → CO/[CH:1]=C/C#[C:3]O.[ClH:2] (loss of hydrogen chloride): broken C1–Cl2, C3–H4; formed Cl2–H4; barrier 41.4 ± 0.6 kcal/mol; energy change 22.3 ± 0.6 kcal/mol

OC=[C:4]=C[CH:3](Cl)[O:2][CH3:1] → O/C=[CH:4]/C=[CH:3]/Cl.[CH2:1]=[O:2] (loss of formaldehyde): broken C1–H5, O2–C3; formed C4–H5; barrier 48.9 ± 0.6 kcal/mol; energy change -4.5 ± 0.6 kcal/mol

COC(Cl)C=[C:1]=C[OH:2] → COC(Cl)/C=[CH:1]\C=[O:2] ([1,3] hydrogen shift): broken O2–H3; formed C1–H3; barrier 53.9 ± 0.6 kcal/mol; energy change -21.7 ± 0.6 kcal/mol

OC=C=C[CH:3]([O:2][CH3:1])[Cl:4] → OC=C=C[CH:3]=[O:2].[CH3:1][Cl:4] (loss of chloromethane): broken C1–O2, C3–Cl4; formed C1–Cl4; barrier 71.3 ± 0.6 kcal/mol; energy change 4.5 ± 0.6 kcal/mol

* * *

O[N:2](/C(Br)=C\[CH3:1])[SH:3] → O/[N:2]=C(\Br)C=[CH2:1].[SH2:3] (loss of hydrogen sulfide): broken C1–H4, N2–S3; formed S3–H4; barrier 34.4 ± 2.1 kcal/mol; energy change -6.0 ± 0.5 kcal/mol

S[N:2](/C(Br)=C\[CH3:1])[OH:3] → S/[N:2]=C(\Br)C=[CH2:1].[OH2:3] (loss of water): broken C1–H4, N2–O3; formed O3–H4; barrier 35.3 ± 2.1 kcal/mol; energy change -33.5 ± 0.5 kcal/mol

C/[CH:1]=C(/Br)[N:2](O)[SH:3] → C[CH:1](/C(Br)=[N:2]/O)[SH:3] ([1,3] shift of a group): broken N2–S3; formed C1–S3; barrier 35.3 ± 2.1 kcal/mol; energy change -24.8 ± 0.5 kcal/mol

C/[CH:1]=C(/Br)[N:2](S)[OH:3] → C[CH:1](/C(Br)=[N:2]/S)[OH:3] ([1,3] shift of a group): broken N2–O3; formed C1–O3; barrier 36.6 ± 2.1 kcal/mol; energy change -47.1 ± 0.5 kcal/mol

C/C=C(/Br)[N:1]([OH:2])[SH:3] → C/C=C(/Br)[N:1]=[S:3].[OH2:2] (loss of water): broken N1–O2, S3–H4; formed O2–H4; barrier 41.2 ± 0.5 kcal/mol; energy change -6.9 ± 2.1 kcal/mol

* * *

C[C@]1(F)[NH:1][C@:2]1(C)[Br:3] → CC1(F)[N:1]=[C:2]1C.[BrH:3] (loss of hydrogen bromide): broken N1–H4, C2–Br3; formed Br3–H4; barrier 38.1 ± 0.5 kcal/mol; energy change 20.3 ± 0.6 kcal/mol

C[C@:1]1(F)[NH:2][C@:3]1(C)[Br:4] → C[C:1](F)([C:3](C)=[NH:2])[Br:4] (rearrangement): broken C1–N2, C3–Br4; formed C1–Br4; barrier 41.9 ± 0.5 kcal/mol; energy change -14.5 ± 0.5 kcal/mol

C[C@@]1(Br)[C@@:1](C)([F:2])[NH:3]1 → CC1(Br)[C:1](C)=[N:3]1.[FH:2] (loss of hydrogen fluoride): broken C1–F2, N3–H4; formed F2–H4; barrier 56.2 ± 0.5 kcal/mol; energy change 17.2 ± 0.5 kcal/mol

C[C@]1(Br)N[C@:2]1([CH3:1])[F:3] → CC1(Br)N[C:2]1=[CH2:1].[FH:3] (loss of hydrogen fluoride): broken C1–H4, C2–F3; formed F3–H4; barrier 63.6 ± 0.5 kcal/mol; energy change 27.0 ± 0.5 kcal/mol

C[C@:1]1(F)[NH:2][C@:3]1(C)Br → C/[C:1](F)=[N:2]/[CH:3](C)Br (rearrangement): broken C1–C3, N2–H4; formed C3–H4; barrier 67.1 ± 0.5 kcal/mol; energy change -15.0 ± 0.5 kcal/mol

* * *

CCO[C@H](C)[C@:1](C)([NH2:2])[Cl:3] → CCOC(C)[C:1](C)=[NH:2].[ClH:3] (loss of hydrogen chloride): broken C1–Cl3, N2–H4; formed Cl3–H4; barrier 17.7 ± 0.6 kcal/mol; energy change 15.7 ± 0.6 kcal/mol

CCO[C@H:1](C)[C@:2](C)(N)[Cl:3] → CCO/[C:1](C)=[C:2](/C)N.[ClH:3] (loss of hydrogen chloride): broken C1–H4, C2–Cl3; formed Cl3–H4; barrier 22.1 ± 0.6 kcal/mol; energy change 19.0 ± 0.6 kcal/mol

CC[O:1][C@@H:2]([C@](C)(N)Cl)[CH3:3] → CC(N)(Cl)[CH:2]=[CH2:3].CC[OH:1] (loss of ethanol): broken O1–C2, C3–H4; formed O1–H4; barrier 74.1 ± 0.6 kcal/mol; energy change 19.5 ± 0.6 kcal/mol

CC[O:1][C@H:2](C)[C@@:3](C)(Cl)[NH2:4] → CC[OH+:1][CH-:2]C.C[C:3](Cl)=[NH:4] (fragmentation): broken C2–C3, N4–H5; formed O1–H5; barrier 95.7 ± 0.6 kcal/mol; energy change 105.7 ± 0.6 kcal/mol

* * *

C1CC([NH2:1])[NH:2]PN1 → C1CC([NH3+:1])[N-:2]PN1 ([1,3] hydrogen shift): broken N2–H3; formed N1–H3; barrier 51.6 ± 0.5 kcal/mol; energy change 45.5 ± 0.5 kcal/mol

NC1CC[NH:1][PH:2][NH:3]1 → NC(CC[NH2:1])[N:3]=[PH:2] (rearrangement): broken N1–P2, N3–H4; formed N1–H4; barrier 61.6 ± 0.5 kcal/mol; energy change 33.7 ± 0.5 kcal/mol

C1C[CH:2]([NH2:1])[NH:3]PN1 → C(C[CH:2]=[NH:1])NP[NH2:3] (rearrangement): broken N1–H4, C2–N3; formed N3–H4; barrier 62.5 ± 0.5 kcal/mol; energy change 12.1 ± 0.5 kcal/mol

N[CH:1]1[CH2:2]CNP[NH:3]1 → N/[CH:1]=[CH:2]/CNP[NH2:3] (rearrangement): broken C1–N3, C2–H4; formed N3–H4; barrier 73.7 ± 0.6 kcal/mol; energy change 13.9 ± 0.5 kcal/mol

C1NPN[CH:2]([NH2:1])[CH2:3]1 → C(NPN[CH:2]=[NH:1])[CH3:3] (rearrangement): broken N1–H4, C2–C3; formed C3–H4; barrier 89.0 ± 0.5 kcal/mol; energy change 5.6 ± 0.5 kcal/mol

NC1NP[NH:3][CH2:2][CH2:1]1 → NC(NP[N:3]=[CH2:2])[CH3:1] (rearrangement): broken C1–C2, N3–H4; formed C1–H4; barrier 106.9 ± 0.5 kcal/mol; energy change 20.4 ± 0.5 kcal/mol

* * *

C=C1CC[CH:2]([N:3]=[NH:4])C=[CH:1]1 → C=C1CC[CH:2]=C[CH2:1]1.[N:3]#[N:4] (loss of nitrogen): broken C2–N3, N4–H5; formed C1–H5; barrier 15.7 ± 0.7 kcal/mol; energy change -48.5 ± 0.6 kcal/mol

C=C1CC[CH:3]([N:4]=[NH:5])[CH:2]=[CH:1]1 → C=C1CC[C@@H:3]2[C@H:1]1[CH2:2]2.[N:4]#[N:5] (loss of nitrogen): broken C3–N4, N5–H6; formed C1–C3, C2–H6; barrier 32.1 ± 0.6 kcal/mol; energy change -39.3 ± 0.6 kcal/mol

N=N[CH:2]1C=CC(=[CH2:1])CC1 → N=N[C:2]1=CC=C([CH3:1])CC1 ([1,5] hydrogen shift): broken C2–H3; formed C1–H3; barrier 70.2 ± 0.6 kcal/mol; energy change -6.0 ± 0.6 kcal/mol